Calculated relative energies of isomers, kcal/mol (electronic energies, gas phase; best shapes found; machine-learned potential, ±0.6 kcal/mol)

| isomer | energy |
|---|---|
| C/[O+]=C(\O)CO | 0 |
| C/[O+]=C\OCO | 12 |
| C[OH+]C(=O)CO | 20 |

---

| isomer | energy |
|---|---|
| COC1=NCC=C1N | 0 |
| COC1=NCCC1=N | 1 |
| CO/C=N/CCC#N | 4 |
| CC/N=C(\C#N)OC | 9 |
| COC1=C(N)CC=N1 | 14 |
| COC1=[NH+]CC=C1[NH-] | 43 |

---

| isomer | energy |
|---|---|
| CCNC(=S)C(N)=O | 0 |
| CC/N=C(\S)C(N)=O | 12 |
| CCNC(=S)C(=N)O | 16 |
| CC/N=C(/S)C(N)=O | 23 |
| CCNC1(S)NC1=O | 61 |

---

| isomer | energy |
|---|---|
| CC(C)(S)C(=O)CCO[SiH3] | 0 |
| CC(C)(S)CC(=O)CO[SiH3] | 2 |
| CC(C)(S)C(O)/C=C/O[SiH3] | 12 |
| CC(C)(S)[C@H]1O[C@@H]1CO[SiH3] | 25 |

---

| isomer | energy |
|---|---|
| CC[C@H](C)[C@@]12OCC[C@@H]1S2 | 0 |
| CC/C(C)=C1\OCCC1S | 4 |
| CCO/C(C=S)=C(/C)CC | 19 |
| CCC(C)=C=C(S)CCO | 28 |
| CC[C@H](C)C1=[O+][CH-]C[C@H]1S | 50 |

---

| isomer | energy |
|---|---|
| C=NC1(C(O)=S)NN1 | 0 |
| CN1SC(=O)C12NN2 | 10 |
| CN1SC([O-])=C1[NH+]=N | 18 |
| CNSC(=O)C1=NN1 | 23 |
| C=NSC(O)=C1NN1 | 34 |